Calculated reaction energies (gas phase, electronic energies; reactants and products apart; closed-shell steps only)

**C=CC(=N)CF.N=C1CC1=S**

| product | reaction energy (kcal/mol) | kind |
|---|---|---|
| N=C(CF)C1CSC2=C(C2)N1 | -26.5 ± 0.8 | [4+2] cycloaddition |
| N=C(CF)C1CNC2=C(C2)S1 | -27.0 ± 0.8 | [4+2] cycloaddition |

**C#C[C@@H](N[C@@H]1BN1)SC**

| product | reaction energy (kcal/mol) | kind |
|---|---|---|
| C#CC(/N=C/BN)SC | -36.5 ± 0.6 |  |
| C#C[C@@H]([NH2+][C@@H]1[BH-]=N1)SC | 28.4 ± 0.6 | [1,3] hydrogen shift |
| [BH+]N[CH-]NC(C#C)SC | 50.9 ± 2.1 | ring opening |
| C#C/C=N\C1BN1.CS | 14.6 ± 0.6 | loss of methanethiol |
| [BH-]#[NH+].[CH]NC(C#C)SC | 34.2 ± 0.6 | retro-[2+1] cycloaddition |

**CCC(N)/C(C)=C(\C)SCN**

| product | reaction energy (kcal/mol) | kind |
|---|---|---|
| C=N.CCC(N)/C(C)=C(\C)S | 20.1 ± 0.8 |  |
| CC[C@@H]1N[C@]1(C)[C@H](C)SCN | 6.7 ± 0.8 |  |
| C=C=C(C)C(N)CC.NCS | 32.3 ± 0.8 |  |

**CC[C@@]1(C)CN[C@@H](C)C1=O**

| product | reaction energy (kcal/mol) | kind |
|---|---|---|
| C=NC(C)/C(O)=C(\C)CC | 23.8 ± 0.7 |  |
| C=CC(=O)C(C)(CC)CN | 14.7 ± 0.7 |  |
| C=C1CNC(C)C1=O.CC | 24.3 ± 0.7 | loss of ethane |
| C=[NH+]C(C)/C([O-])=C(/C)CC | 66.5 ± 0.7 | ring opening |

**C=C(C)/C(C)=C(/C)CBr**

| product | reaction energy (kcal/mol) | kind |
|---|---|---|
| CC(C)=C(C)/C(C)=C\Br | 0.2 ± 0.6 | [1,5] hydrogen shift |
| CC1=C(C)C(C)(CBr)C1 | 1.6 ± 0.6 | ring closure (ring of 4) |
| CC1=C(C)C(C)(Br)CC1 | -23.8 ± 0.6 |  |

**ON1CCC1(Cl)Br**

| product | reaction energy (kcal/mol) | kind |
|---|---|---|
| OC1(Cl)CCN1Br | -19.0 ± 0.5 |  |
| ClC1(Br)CC=N1.O | -16.2 ± 0.5 | loss of water |
| [O-][NH+]1CCC1(Cl)Br | 23.1 ± 0.5 | [1,2] hydrogen shift |

**CS[C@@H]1N[C@H](C)C1=O**

| product | reaction energy (kcal/mol) | kind |
|---|---|---|
| CC1N=CC1=O.CS | 22.7 ± 0.6 | loss of methanethiol |
| C=CNC(C=O)SC | -0.5 ± 0.6 |  |

**C=CC(Br)CNF**

| product | reaction energy (kcal/mol) | kind |
|---|---|---|
| C/C=C/Br.C=NF | 15.4 ± 0.5 |  |
| C=CC(Br)C=N.F | -34.1 ± 0.5 | loss of hydrogen fluoride |
| Br.C=C/C=C/NF | 17.4 ± 0.5 | loss of hydrogen bromide |
| C=CC(Br)NCF | -43.5 ± 0.5 |  |
| C=CCBr.C=NF | 15.8 ± 0.5 |  |